Ring closure (ring of 5): 9 computed examples (gas phase, no zero-point energy; closed-shell steps only; machine-learned potential)

(reaction energy, barrier; kcal/mol)
S=CCc1ccco1 → [S-][C@H]1CC2=[O+][C@@H]1C=C2: 72.3 ± 2.1, 80.2 ± 2.1
CO/C=C/NC(=S)Cl → COC1[CH-][NH+]=C(Cl)S1: 30.3 ± 0.6, 37.3 ± 0.6
CCC#CC(=S)C(C)=N → CCC1=C=C([S-])C(C)=[NH+]1: 21.3 ± 2.1, 33.5 ± 0.6
C=C(C)C/[O+]=C/CCO → C[C+]1COC(CCO)C1: 4.7 ± 0.4, 21.4 ± 0.4
C=C=CC(=O)C(=N)C=C → C=CC1=[NH+]C(=C)C=C1[O-]: -16.2 ± 2.1, 17.7 ± 0.6
C#CCS(=O)[O-] → O=S1C[C-]=CO1: 22.2 ± 0.4, 23.3 ± 0.4
NCC(=S)c1ccc(F)cc1 → FC1=CC2[NH2+]CC([S-])=C2C=C1: 38.7 ± 0.8, 40.7 ± 0.8
CC#CCS(=O)[O-] → CC1=[C-]CS(=O)O1: 20.9 ± 0.5, 21.5 ± 0.5
CC#CN(N)/C(O)=C/C → CC1=[C-][N+](N)=C(O)C1C: 1.1 ± 0.6, 34.0 ± 0.6